[1,4] hydrogen shift: 12 computed examples (electronic energies, gas phase; closed-shell steps only; machine-learned potential)

barrier in kJ/mol
- CS/C=C(\O)SC → CS/C([O-])=C/[SH+]C: 101 ± 2
- CCC(=C=CCl)OP → CC[C-](/C=C/Cl)[O+]=P: 109 ± 2
- C=C(/C=C/C)N(C)O → C/C=C/C(C)=[N+](\C)[O-]: 122 ± 2
- CC/C(Cl)=C(/C)N=S → C/C=C(Cl)/C(C)=[NH+]/[S-]: 123 ± 9
- CCNOC12C=C1C=NS2 → CC[N-]OC12CC1=CN=[S+]2: 156 ± 3
- CCC1C2=C(OC(C)=S)P21 → CCC1=C2C(OC(C)=S)=[PH]12: 192 ± 3
- NC(=C=O)C(O)=S → [NH2+]=C(C=O)C(=O)[S-]: 198 ± 9
- BC(=C=N)SCN → [BH2-]=C(C#N)[SH+]CN: 207 ± 2
- C=C([O-])C(C)(C)C → [CH2-]C(C)(C)C(C)=O: 210 ± 1
- CC/C(=C\[SiH3])C(=O)C[SiH3] → CC/C(=C\[SiH3])C(=[OH+])C[SiH2-]: 231 ± 3
- C=C1C=C(Cl)N(P)C1 → C=C1CC(Cl)=[N+]([PH-])C1: 254 ± 3
- C=N/C(CC)=C(\C)CCF → C=[NH+][C-](CC)/C(C)=C/CF: 442 ± 4